Isomers, calculated energies in eV (gas phase, electronic energies; best shapes found; machine-learned potential, ±0.03 eV)

NCCC(=O)C(=O)Cl  0.00
NCC(C=O)C(=O)Cl  0.07
N/C=C\C(O)C(=O)Cl  0.16
NC[C@@H]1O[C@H]1C(=O)Cl  0.88
NCC1O/C1=C(/O)Cl  2.16

C/C=C/C(C)(F)C(C)=O  0.00
CC(=O)/C(F)=C\C(C)C  0.14
C/C=C/C(F)=C(/C)OC  1.06
C=C(OC)/C(F)=C\CC  1.12

CC(=O)O[C@@H]1C(=O)N[C@H]1C(F)F  0.00
CC(=O)OC(=C=O)C(N)C(F)F  1.06
CC(=O)OC1=C(O)NC1C(F)F  1.20

N=C1C[C@@H]2C[C@]2(N)[C@@H]1CCF  0.00
N[C@@]12C[C@@H]1C/C(=C/CCF)N2  0.27
NC1=CC1C/C(N)=C/CCF  1.82